Loss of acetylene: 4 computed examples (gas phase, electronic energies; products apart; closed-shell steps only; machine-learned potential, ±0.6 kcal/mol)

(barrier, reaction energy; kcal/mol)
- C=CC(CO)(ON)C(=C)Cl → C#C.C/C(Cl)=C(/CO)ON: 68.6, +35.0
- C=CC(=C=C=S)[SiH2]OC → C#C.CO[SiH2]C#CC=S: 72.8, +39.4
- C=CC(CBr)C(=O)O → C#C.OC(O)=CCBr: 80.0, +61.0
- C=CC(=C=O)CC(C)F → C#C.CC(F)CC#CO: 89.8, +72.3